Hydrogen shift, carried by another molecule, calculated barrier and reaction energy (gas phase, no zero-point energy; relative to the pair in contact; products in contact)

barrier, reaction energy in kcal/mol
FCc1ccc[nH]1.[Br-] | FCC1C=CC=N1.[Br-] | 28.4 ± 0.6 | +11.2 ± 0.6
Clc1ccc[nH]1.[Br-] | ClC1=NC=CC1.[Br-] | 35.9 ± 0.5 | +19.4 ± 0.5
CC(=O)Oc1ccc[nH]1.[Br-] | CC(=O)OC1=NC=CC1.[Br-] | 37.6 ± 0.7 | +13.7 ± 0.7
CC(=O)Nc1ccc[nH]1.[Br-] | C/C(O)=N/c1ccc[nH]1.[Br-] | 41.5 ± 0.8 | +10.2 ± 0.7
CN(C)c1ccc[nH]1.[Br-] | CN(C)C1=NCC=C1.[Br-] | 42.9 ± 0.6 | +15.8 ± 0.6
[Br-].c1cc[nH]c1 | C1=CCN=C1.[Br-] | 43.9 ± 0.4 | +23.5 ± 0.4
CC(C)c1ccc[nH]1.[Br-] | CC(C)C1=NCC=C1.[Br-] | 44.2 ± 0.6 | +22.8 ± 0.6
[Br-].c1ccc(Cc2ccc[nH]2)cc1 | C1=NC(Cc2ccccc2)=CC1.[Br-] | 44.7 ± 0.9 | +26.5 ± 0.9